Isomers by computed energy, kcal/mol (gas phase, no zero-point energy; best shapes found; ±0.7 kcal/mol)

O=C(O)Nc1ccc(F)cc1 < O=C(O)/N=C1/C=CC(F)=CC1 < O=C(O)/N=C1\C=CC(F)=CC1
0.0, 33.0, 34.2

CNC(F)CPBr < CNC(C)(F)PBr < CNPC(C)(F)Br
0.0, 2.1, 12.9

COC1C=CO/C1=N/C(=O)O < COC1C=CO/C1=N\C(=O)O < CON(C(=O)O)c1ccco1
0.0, 0.6, 25.8

COC1OOC(=N)/C1=N\F < COC(OO)/C(C#N)=N/F < CO[C@@H]1OO[C@]1(C#N)NF
0.0, 5.2, 18.2

CS(=O)(=O)N(CCl)C(=O)O < CS(=O)(=O)/N=C(\O)OCCl < C=S(=O)(O)N(CCl)C(=O)O
0.0, 14.5, 49.1

NC1CCCC1=O < N/C=C1/CCCO1 < NC=C=CCCO
0.0, 17.5, 45.2